Isomers, calculated energies in kcal/mol (electronic energies, gas phase; best shapes found; ±0.4 kcal/mol)

CCC(=O)C1=C(Cl)C1 < C/C=C(\O)C1=C(Cl)C1 < CC/C(O)=C1C=C/1Cl
0.0, 8.4, 21.8

COCNS < CONCS < CO[NH2+]C[S-]
0.0, 23.6, 49.1

C=CCNC(=O)CBr < BrCC1=NCCCO1 < O=CCC/N=C/CBr < C=CC/N=C(\O)CBr
0.0, 2.5, 15.2, 15.5

C#CPOCC < CCOC1=PC1 < CCOC1C=P1 < CCOC1=CP1 < CCO[C]C=P
0.0, 10.6, 14.4, 19.2, 48.2